Isomers, calculated energies in kJ/mol (gas phase, electronic energies; best shapes found; machine-learned potential, ±2 kJ/mol)

isomer,energy
COC1CCOC1=S,0
COC1(C(=O)S)CC1,33
COC1=C(S)OCC1,66
COC(=C=S)CCO,122
COC1=C(S)[OH+]C[CH-]1,333

isomer,energy
CCC(=N/O)/C(C)=N/C=C/[SiH3],0
CCC(N=O)/C(C)=N/C=C/[SiH3],72
CC[C@H](N=O)[C@@]1(C)N=C[C@@H]1[SiH3],104